Computed reactions and barriers (gas phase, no zero-point energy; reactants and products apart; ±0.6 kcal/mol)

reactant: C[NH:3]C.O=C/C=C/[CH:1]=[O:2]
product: C[N:3](C)[CH:1](/C=C/C=O)[OH:2]
bonds: broken N3-H4; formed C1-N3, O2-H4
barrier: 22.2 kcal/mol
reaction energy: -14.2 kcal/mol

reactant: CN[CH3:3].O=C/[CH:1]=C/C=[O:2]
product: CN[CH2:3][CH:1](C=O)/C=C\[OH:2]
bonds: broken C3-H4; formed C1-C3, O2-H4
barrier: 36.0 kcal/mol
reaction energy: -15.5 kcal/mol

reactant: C[NH:3]C.O=C/C=[CH:1]/[CH:2]=O
product: C[N:3](C)[CH:2]=O.O=CC=[CH2:1]
bonds: broken C1-C2, N3-H4; formed C1-H4, C2-N3
barrier: 56.9 kcal/mol
reaction energy: -16.3 kcal/mol